Computed barriers and reaction energies (gas phase, no zero-point energy; reactants and products apart)

N#C[C:1](C[SH:3])=[O:2] → N#C[C:1]1([OH:2])C[S:3]1 (rearrangement): broken S3-H4; formed C1-S3, O2-H4; Ea = 1.88 ± 0.02 eV   ΔE 0.31 ± 0.02 eV

N#[C:1][C:2](=O)C[SH:3] → N#[CH:1].O=[C:2]1C[S:3]1 (loss of hydrogen cyanide): broken C1-C2, S3-H4; formed C1-H4, C2-S3; Ea = 2.36 ± 0.02 eV   ΔE 0.98 ± 0.02 eV

O=C(C#[N:1])C[SH:2] → [O-]C1=C=[NH+:1][S:2]C1 (rearrangement): broken S2-H3; formed N1-S2, N1-H3; Ea = 2.45 ± 0.02 eV   ΔE 1.57 ± 0.02 eV

O=C(C[SH:3])[C:2]#[N:1] → O=C1C[S:3][C:2]1=[NH:1] (rearrangement): broken S3-H4; formed N1-H4, C2-S3; Ea = 2.84 ± 0.02 eV   ΔE 0.06 ± 0.02 eV

N#CC(=[O:1])[CH2:2]S → N#C/C([OH:1])=[CH:2]\S ([1,3] hydrogen shift): broken C2-H3; formed O1-H3; Ea = 2.95 ± 0.02 eV   ΔE 0.21 ± 0.02 eV

N#C[C:1](=O)[CH2:2][SH:3] → N#C[CH:1]=O.[CH2:2]=[S:3] (fragmentation): broken C1-C2, S3-H4; formed C1-H4; Ea = 4.92 ± 0.02 eV   ΔE 1.44 ± 0.02 eV


C1=CCC([SH:1])=C1.FC1(S)C[C:2]1=[S:3] → F[C@@]1(S)C[C@@:2]1([S:1]C1=CC=CC1)[SH:3] (addition): broken S1-H4; formed S1-C2, H4-S3; Ea = 0.56 ± 0.04 eV   ΔE -1.35 ± 0.04 eV

FC1([SH:3])CC1=S.S[C:1]1=CC=[CH:2]C1 → F[C@@]1([S:3][C@H:2]2C=C[C@H:1](S)C2)CC1=S (addition): broken S3-H4; formed C1-H4, C2-S3; Ea = 1.32 ± 0.04 eV   ΔE -0.83 ± 0.04 eV

FC1(S)[CH2:3][C:4]1=S.S[C:1]1=CC=[CH:2]C1 → F[C@@]1(S)[CH2:3][C@H:2]2C=C[C@:1](S)(C2)[C:4]1=S (two become one): broken C3-C4; formed C1-C4, C2-C3; Ea = 1.79 ± 0.09 eV   ΔE -2.41 ± 0.04 eV